Isomers by computed energy, kcal/mol (electronic energies, gas phase; best shapes found; ±0.6 kcal/mol)

isomer,energy
C=C(F)CNC(C)=S,0.0
CC1NCC(F)=CS1,1.2
C=C(F)CSC(C)=N,5.2
C/C=N/CC(F)C=S,16.2
C/C=N\CC(F)C=S,19.8
C/C=N\C/C(F)=C\S,20.0
C=CNCC(F)C=S,21.0
C=CNC/C(F)=C\S,23.0